Loss of hydrogen, calculated barrier and reaction energy (electronic energies, gas phase; products apart; closed-shell steps only; machine-learned potential)

(barrier, reaction energy; kJ/mol)
N=C=C1CCPC1 → N#CC1=CCPC1.[H][H]: 274 ± 2, 20 ± 2
CC(=O)C(F)(CO)CO → CC(=O)C(F)(C=O)CO.[H][H]: 414 ± 3, 128 ± 3
CC(P)C(C)(C)C(O)=S → CC1POC(=S)C1(C)C.[H][H]: 301 ± 3, 45 ± 3
NC(N)=C(N)C=O → N=C(N)C(=N)C=O.[H][H]: 356 ± 2, 155 ± 2
N#CC/C=C(/N)F → N#C/C=C\C(=N)F.[H][H]: 426 ± 2, 117 ± 2
C[O+]([BH2-]C(=S)OCO)P(C)C=O → CP(C=O)[O+]1C[BH-]1C(=S)OCO.[H][H]: 381 ± 4, 124 ± 4
C#C[SiH](N)CO → C#C[Si]1(N)CO1.[H][H]: 233 ± 2, 75 ± 2
C1=CCCCC=1 → C1#CCCC=C1.[H][H]: 336 ± 1, 199 ± 1
C[SiH](O)CC#N → C/[Si](O)=C\C#N.[H][H]: 318 ± 2, 222 ± 2
NCNC#CCO → NCN=C=C=CO.[H][H]: 341 ± 2, 118 ± 2
BrCN=C1CC1 → Br/C=N\C1=CC1.[H][H]: 344 ± 2, 204 ± 2
C/C=C1/COCN1 → C=CC1=NCOC1.[H][H]: 258 ± 2, 105 ± 2